Isomers, calculated energies in kcal/mol (electronic energies, gas phase; best shapes found; machine-learned potential, ±0.6 kcal/mol)

| isomer | energy |
|---|---|
| NC/C=[O+]/[B-](F)(F)F | 0.0 |
| NCC(F)OB(F)F | 3.9 |
| N/C=C/[OH+][B-](F)(F)F | 9.8 |